Lowest calculated barriers found (gas phase, no zero-point energy; products apart, ions in contact; closed-shell steps only)

reactant: C[C@H](O)[C@H](O)Cc1ccccc1
product: C=C1C=CC=CC1.CC(O)C=O
barrier: 61.0 ± 0.5 kcal/mol
reaction energy: 48.2 ± 0.5 kcal/mol

reactant: C[C@H](O)[C@H](O)Cc1ccccc1
product: CC(O)/C=C/c1ccccc1.O
barrier: 71.3 ± 0.5 kcal/mol
reaction energy: 13.9 ± 0.5 kcal/mol

reactant: C[C@H](O)[C@H](O)Cc1ccccc1
product: C[C@H](O)[C@H]1C[C@]2(C=CC=CC2)O1
barrier: 81.7 ± 0.5 kcal/mol
reaction energy: 42.7 ± 0.5 kcal/mol

reactant: C[C@H](O)[C@H](O)Cc1ccccc1
product: CC(O)C=O.Cc1ccccc1
barrier: 88.8 ± 0.5 kcal/mol
reaction energy: 16.1 ± 0.5 kcal/mol


reactant: CC(=C=C=S)CCF
product: C/C(C#CS)=C/CF
barrier: 56.1 ± 0.6 kcal/mol
reaction energy: 4.6 ± 0.6 kcal/mol

reactant: CC(=C=C=S)CCF
product: C=CF.CC#CC=S
barrier: 62.9 ± 0.6 kcal/mol
reaction energy: 28.5 ± 0.6 kcal/mol


reactant: O=C(O)CC[C@H](O)[C@H](O)S
product: O.O=C(O)CCC(O)C=S
barrier: 39.1 ± 0.7 kcal/mol
reaction energy: 12.2 ± 0.7 kcal/mol

reactant: O=C(O)CC[C@H](O)[C@H](O)S
product: O[C@H](S)[C@@H]1CCC(O)(O)O1
barrier: 42.9 ± 0.7 kcal/mol
reaction energy: 6.1 ± 0.7 kcal/mol

reactant: O=C(O)CC[C@H](O)[C@H](O)S
product: O.O=C1CC[C@@H]([C@H](O)S)O1
barrier: 50.0 ± 0.7 kcal/mol
reaction energy: 8.2 ± 0.7 kcal/mol

reactant: O=C(O)CC[C@H](O)[C@H](O)S
product: O=CC(O)CCC(=O)O.S
barrier: 51.2 ± 0.7 kcal/mol
reaction energy: 11.9 ± 0.7 kcal/mol

reactant: O=C(O)CC[C@H](O)[C@H](O)S
product: O.O=C(O)C/C=C/C(O)S
barrier: 70.8 ± 0.7 kcal/mol
reaction energy: 16.9 ± 0.7 kcal/mol

reactant: O=C(O)CC[C@H](O)[C@H](O)S
product: O.O=C(O)CC/C=C(\O)S
barrier: 75.5 ± 0.7 kcal/mol
reaction energy: 13.0 ± 0.7 kcal/mol

reactant: O=C(O)CC[C@H](O)[C@H](O)S
product: OC(O)=CC[C@H](O)[C@H](O)S
barrier: 76.2 ± 0.7 kcal/mol
reaction energy: 27.5 ± 0.7 kcal/mol


reactant: CCC/C=C/CC(C)Cl
product: C/C=C\C=C\CCC.Cl
barrier: 55.7 ± 0.6 kcal/mol
reaction energy: 16.7 ± 0.6 kcal/mol

reactant: CCC/C=C/CC(C)Cl
product: C=CC/C=C/CCC.Cl
barrier: 57.0 ± 0.6 kcal/mol
reaction energy: 22.0 ± 0.6 kcal/mol

reactant: CCC/C=C/CC(C)Cl
product: C=C.C=CCCC(C)Cl
barrier: 61.8 ± 0.6 kcal/mol
reaction energy: 27.1 ± 0.6 kcal/mol

reactant: CCC/C=C/CC(C)Cl
product: C=CCCCC.C=CCl
barrier: 65.5 ± 0.6 kcal/mol
reaction energy: 30.3 ± 0.6 kcal/mol

reactant: CCC/C=C/CC(C)Cl
product: CC(Cl)CCC1CCC1
barrier: 104.1 ± 0.6 kcal/mol
reaction energy: 5.6 ± 0.6 kcal/mol

reactant: CCC/C=C/CC(C)Cl
product: CC(Cl)CC1CCCC1
barrier: 105.2 ± 0.6 kcal/mol
reaction energy: -13.8 ± 0.6 kcal/mol


reactant: COC(=O)C=[OH+]
product: C[OH+]C(=O)C=O
barrier: 10.7 ± 0.2 kcal/mol
reaction energy: 5.6 ± 0.2 kcal/mol

reactant: COC(=O)C=[OH+]
product: C/[O+]=C\O.[C-]#[O+]
barrier: 26.2 ± 0.2 kcal/mol
reaction energy: -19.9 ± 0.2 kcal/mol

reactant: COC(=O)C=[OH+]
product: COC(O)=C=[OH+]
barrier: 52.0 ± 0.2 kcal/mol
reaction energy: 31.6 ± 0.2 kcal/mol


reactant: C#CN(CCC)C(S)CC
product: C=C=NCCC.CCC=S
barrier: 25.4 ± 0.7 kcal/mol
reaction energy: 3.9 ± 0.7 kcal/mol

reactant: C#CN(CCC)C(S)CC
product: C=C=NC(S)CC.C=CC
barrier: 51.2 ± 0.7 kcal/mol
reaction energy: 5.7 ± 0.7 kcal/mol

reactant: C#CN(CCC)C(S)CC
product: CC[C@H](S)N1[C]C[C@@H](C)C1
barrier: 61.7 ± 0.7 kcal/mol
reaction energy: -8.4 ± 0.7 kcal/mol